Dissociation, calculated (gas phase, no zero-point energy; products in contact; closed-shell steps only; machine-learned potential)

barrier, reaction energy in kJ/mol
COSCC=S(C)(=O)[O-] | C=CS(C)(=O)=O.CO[S-] | 26 ± 3 | 19 ± 3
CC/C(=C/N)C(Cl)SN | CC/C(C=[NH2+])=C/SN.[Cl-] | 65 ± 3 | 41 ± 3
N#CC/C=C(\[O-])O | C=CC(=O)O.[C-]#N | 93 ± 2 | 57 ± 2
N#CC(O)/C=C\[O-] | N#C/C=C/C=O.[OH-] | 239 ± 9 | 232 ± 9